Easiest reactions found, calculated (electronic energies, gas phase; relative to separate molecules; ±1 kcal/mol)

# C=C/C=C\OC.COC(=O)CN=C=N
- COC(=O)CN1C(=N)CC=CC1OC: Ea = 32 kcal/mol, reaction energy -39 kcal/mol